Hydrogen shift, calculated reaction energy (electronic energies, gas phase; closed-shell steps only)

(reaction energy; kcal/mol)
C[SiH2]C1[NH+]=CO[BH-]1C>>C[SiH2]C1NCOB1C  -15.6 ± 0.6
NC=C=Cc1cccs1>>[NH-]C=C=CC1=[S+]C=CC1  +58.8 ± 2.1
CC1=NCCNC1=O>>CC1=C([O-])[NH2+]CC=N1  +40.8 ± 0.6
CC1=C(CN(C)O)NN(C)C1>>CC1=C(CN(C)O)[NH2+]N(C)[CH-]1  +47.8 ± 0.8
O=CCC1(F)C[NH2+][BH2-]O1>>O=CCC1(F)[CH-][NH2+][BH2-][OH+]1  +66.2 ± 0.7
COC1CCCNN1>>COC1[CH-]CCN[NH2+]1  +66.9 ± 0.6
COC1CCCNN1>>COC1CC[CH-]N[NH2+]1  +74.8 ± 0.6
C=C(S)c1ccp(C)c1>>C=C(S)C1=CCP(=C)=C1  +40.7 ± 0.7
N[C@@H](Cl)[C@]12CN[C@H](C1)C2>>N[C@@H](Cl)[C@@]12[CH-][C@@H](C1)[NH2+]C2  +67.6 ± 0.7
Nc1ccc(C=C=COC(F)(F)F)cc1>>N=C1C=CC(C=C=COC(F)(F)F)=CC1  +27.1 ± 1.1
CC1CCN/C1=C\O>>CC1[CH-]C[NH2+]/C1=C\O  +75.5 ± 0.6
CN1OC=CC2(CN2C)S1>>CN1CC12C=[C-]O[NH+](C)S2  +77.0 ± 0.8